Isomers by computed energy, kJ/mol (electronic energies, gas phase; best shapes found; ±2 kJ/mol)

| isomer | energy |
|---|---|
| CC1NC(N)=CC1=O | 0 |
| CC1N=C(N)CC1=O | 5 |
| CC1NC(=N)CC1=O | 17 |
| CC1NC(=N)C=C1O | 43 |
| CC(N)C(=O)CC#N | 51 |
| CC1=C(O)CC(=N)N1 | 68 |
| C=CC(=O)CC(=N)N | 73 |
| CC1[NH2+]C(=N)C=C1[O-] | 143 |

| isomer | energy |
|---|---|
| C[B-]12CC3C[O+]1C2OC3N | 0 |
| CO[C@@H]1O[C@H](N)C=CB1C | 67 |
| C[NH2+]C1C=C[B-]2(C)OC2O1 | 83 |
| COC1=[O+]C(N)C=C[BH-]1C | 85 |
| COC1OC(=[NH2+])C=C[BH-]1C | 103 |
| COC1OC2C3C[B-]1(C)[NH+]32 | 105 |